Calculated reaction energies (gas phase, electronic energies; relative to separate molecules; products apart, ions in contact; closed-shell steps only)

reactant: C[C@H]1[C@H](C)CC(=O)C(=N)[C@H]1N
product: C[C@H](C=N)[C@H](C)CC(O)=C=N
reaction energy: +40.4 ± 0.8 kcal/mol

reactant: C[C@H]1[C@H](C)CC(=O)C(=N)[C@H]1N
product: C[C@@H]1[C@@H]2N[C@]2(N)C(=O)C[C@H]1C
reaction energy: +9.2 ± 0.8 kcal/mol

reactant: C[C@H]1[C@H](C)CC(=O)C(=N)[C@H]1N
product: C=C(O)C(=N)C(N)/C(C)=C/C
reaction energy: +28.7 ± 0.8 kcal/mol

reactant: C[C@H]1[C@H](C)CC(=O)C(=N)[C@H]1N
product: C/C=C/C(=O)C(=N)C(N)CC
reaction energy: +18.1 ± 0.8 kcal/mol

reactant: C=C(CCl)CC(C)CN
product: C=C1C[NH2+]CC(C)C1.[Cl-]
reaction energy: -11.1 ± 0.6 kcal/mol

reactant: C=C(CCl)CC(C)CN
product: C[C@H]1CN[C@@](C)(CCl)C1
reaction energy: -15.4 ± 0.6 kcal/mol

reactant: C=C(CCl)CC(C)CN
product: C=C(C)CC(=C)CCl.N
reaction energy: +12.1 ± 0.6 kcal/mol

reactant: C=C(CCl)CC(C)CN
product: C=C(CCl)CCC.C=N
reaction energy: +22.3 ± 0.6 kcal/mol

reactant: CC(C)(C)[N+]#CS(C)(=O)=O
product: C=S(=O)(O)C#[N+]C(C)(C)C
reaction energy: +35.9 ± 0.7 kcal/mol

reactant: CC(C)(C)[N+]#CS(C)(=O)=O
product: C[N+]1=C=S(C)(=O)OC1(C)C
reaction energy: +19.9 ± 0.7 kcal/mol

reactant: CC(C)(C)[N+]#CS(C)(=O)=O
product: CC(C)(C)/[NH+]=C1/CS1(=O)=O
reaction energy: +20.9 ± 0.7 kcal/mol

reactant: NC1C=CSS1
product: N/C=C\C=S=S
reaction energy: +8.4 ± 0.4 kcal/mol

reactant: NC1C=CSS1
product: N[C@H]1S[C@H]1C=S
reaction energy: +17.5 ± 0.4 kcal/mol

reactant: NC1C=CSS1
product: N/C(S)=C/C=S
reaction energy: +9.3 ± 0.5 kcal/mol

reactant: NC1C=CSS1
product: NC(=S)/C=C\S
reaction energy: -1.4 ± 0.4 kcal/mol

reactant: NC1C=CSS1
product: NC(=S)CC=S
reaction energy: +2.9 ± 0.4 kcal/mol

reactant: CC(CO)NO.NSCCC=O
product: C[C@H](CO[C@@H](O)CCSN)NO
reaction energy: -14.7 ± 0.8 kcal/mol

reactant: CB(S)C=O.S=C1CC=C1S
product: CB(S)[C@H](O)[C@@H]1CC(=S)C1=S
reaction energy: -21.2 ± 0.8 kcal/mol

reactant: CB(S)C=O.S=C1CC=C1S
product: CB(S)COC1CC(=S)C1=S
reaction energy: -10.4 ± 0.8 kcal/mol

reactant: CB(S)C=O.S=C1CC=C1S
product: CB(S)[C@H]1OSC2=C(S)[C@H]1C2
reaction energy: +22.8 ± 0.8 kcal/mol

reactant: CB(S)C=O.S=C1CC=C1S
product: CB(S)[C@H](O)[C@@]1(S)C=CC1=S
reaction energy: -13.2 ± 0.8 kcal/mol

reactant: CB(S)C=O.S=C1CC=C1S
product: CB(S)[C@H](O)[C@]1(S)C=CC1=S
reaction energy: -17.4 ± 0.8 kcal/mol

reactant: CB(S)C=O.S=C1CC=C1S
product: CB(S)C(O)SC1=CC=C1S
reaction energy: +20.1 ± 0.8 kcal/mol

reactant: C=C(C(=N)C(C)F)C(N)=O
product: C=C(C(=N)O)C(=N)C(C)F
reaction energy: +16.4 ± 0.7 kcal/mol

reactant: C=C(C(=N)C(C)F)C(N)=O
product: C=C=C(N)C(C)F.N=C=O
reaction energy: +36.3 ± 0.7 kcal/mol

reactant: C=C(C(=N)C(C)F)C(N)=O
product: C[C@H](F)C(=N)[C@]1(C)NC1=O
reaction energy: +34.7 ± 0.7 kcal/mol

reactant: C=C(C(=N)C(C)F)C(N)=O
product: C=CC(=N)C(C)F.N=C=O
reaction energy: +20.7 ± 0.7 kcal/mol

reactant: C=C(C(=N)C(C)F)C(N)=O
product: N=C1/C(=C(\N)O)CCC1F
reaction energy: -1.1 ± 0.7 kcal/mol

reactant: C=C(C(=N)C(C)F)C(N)=O
product: C=CC(N)=O.CC(F)C#N
reaction energy: +16.6 ± 0.7 kcal/mol

reactant: CC1N=C1C#N.N=CC1(O)CC1
product: CC1N=C1C(=N)OC1(C=N)CC1
reaction energy: -11.0 ± 0.8 kcal/mol